Calculated reaction energies (gas phase, no zero-point energy; relative to the pair in contact; products in contact; machine-learned potential)

reaction, reaction energy (kcal/mol)
C=[N+]([O-])[O-].CSC(=O)CS(C)(=O)=O -> C=[N+]([O-])O.CSC(=O)C=S(C)(=O)[O-] | 0.7 ± 0.9
C=[N+]([O-])[O-].CSC(=O)CS(C)(=O)=O -> CSC([O-])(C[N+](=O)[O-])CS(C)(=O)=O | -6.9 ± 0.9
C=[N+]([O-])[O-].CSC(=O)CS(C)(=O)=O -> C=S(=O)([O-])CC(=O)SC.C[N+](=O)[O-] | 14.6 ± 0.9
C=[N+]([O-])[O-].CSC(=O)CS(C)(=O)=O -> C=[N+]=O.CSC(=O)CS(=O)(=O)[O-].[CH3-] | 11.1 ± 2.2
C=[N+]([O-])[O-].N#Cc1ccc(CCl)cc1 -> [CH2-][N+](=O)OCc1ccc(C#N)cc1.[Cl-] | -3.6 ± 1.0
C=[N+]([O-])[O-].N#Cc1ccc(CCl)cc1 -> N#Cc1ccc(CC[N+](=O)[O-])cc1.[Cl-] | -38.2 ± 1.0
C=[N+]([O-])[O-].N#Cc1ccc(CCl)cc1 -> C[N+](=O)[O-].N#Cc1[c-]cc(CCl)cc1 | 28.8 ± 1.0
C=[N+]([O-])[O-].CC(=O)NS -> C=[N+]([O-])O.CC(=O)N[S-] | 6.6 ± 0.6
C=[N+]([O-])[O-].CC(=O)NS -> CC(=O)NC[N+](=O)[O-].[SH-] | -17.0 ± 0.6
C=[N+]([O-])[O-].CC(=O)NS -> C/C([O-])=N/S.C=[N+]([O-])O | 2.9 ± 0.6
C=[N+]([O-])[O-].CC(=O)NS -> C/C([O-])=N/[SH]=O.C=NO | -15.8 ± 0.6
C=[N+]([O-])[O-].CC(=O)NS -> C=N[O-].CC(=O)N(O)S | 19.2 ± 0.7
C=[N+]([O-])[O-].CC(=O)NS -> C/C([O-])=N/S.CON=O | 6.7 ± 0.6
C=O.[SH-] -> OC[S-] | -9.2 ± 0.2